Calculated reaction path (electronic energies, gas phase; from a machine-learned potential, ±0.03 eV)

C[C@H]1O[C@@H]2NC[C@@H]2[C@H]1N → C[C@@H](O)[C@H](N)[C@@H]1C=NC1

Reactant (Å):
C 2.36 -0.17 0.40
C 0.87 -0.37 0.35
O 0.27 0.38 1.40
C -1.08 0.63 1.08
N -2.03 -0.44 1.38
C -2.04 -0.91 -0.03
C -1.24 0.35 -0.44
C 0.17 0.10 -0.94
N 0.73 1.35 -1.42
H 2.85 -0.70 -0.41
H 2.59 0.89 0.33
H 2.76 -0.55 1.34
H 0.64 -1.44 0.49
H -1.34 1.59 1.51
H -1.73 -1.10 2.08
H -1.50 -1.84 -0.21
H -3.04 -1.00 -0.44
H -1.79 1.08 -1.02
H 0.18 -0.71 -1.68
H 0.20 1.69 -2.21
H 1.68 1.22 -1.74

Transition state (Å), 2.68 eV above it:
C 2.32 -0.32 0.41
C 0.82 -0.52 0.35
O 0.20 0.09 1.50
C -1.36 0.79 0.91
N -2.09 -0.27 1.40
C -2.12 -0.87 0.02
C -1.30 0.33 -0.52
C 0.15 0.08 -0.90
N 0.74 1.37 -1.24
H 2.80 -0.73 -0.48
H 2.56 0.74 0.50
H 2.72 -0.84 1.28
H 0.60 -1.59 0.37
H -1.28 1.77 1.37
H -0.83 -0.51 1.80
H -1.64 -1.85 -0.06
H -3.13 -0.94 -0.38
H -1.81 0.96 -1.24
H 0.21 -0.65 -1.72
H 0.28 1.76 -2.06
H 1.72 1.27 -1.48

Product (Å), at 0.67 eV:
C 2.39 -0.62 0.11
C 0.90 -0.56 0.38
O 0.76 0.01 1.67
C -1.84 0.91 0.81
N -2.54 -0.09 1.23
C -2.19 -0.88 0.01
C -1.35 0.33 -0.49
C 0.15 0.19 -0.72
N 0.68 1.54 -0.89
H 2.58 -0.97 -0.91
H 2.83 0.36 0.24
H 2.86 -1.30 0.81
H 0.50 -1.58 0.39
H -1.70 1.86 1.31
H -0.13 -0.16 2.00
H -1.64 -1.79 0.24
H -3.07 -1.12 -0.59
H -1.79 0.82 -1.36
H 0.27 -0.43 -1.62
H 0.21 2.01 -1.65
H 1.66 1.52 -1.13

Bond lengths, start to saddle to product (Å; atoms in order): O3–C4 1.41, 1.81, 2.88; N5–H15 1.01, 1.35, 2.53; O3–H15 2.58, 1.24, 0.96